Lowest calculated barriers found (electronic energies, gas phase; reactants and products apart; machine-learned potential, ±0.6 kcal/mol)

Start: CNN(C#CO)CF

| product | barrier (kcal/mol) | reaction energy (kcal/mol) |
|---|---|---|
| C=N.OC=C=NCF | 34.1 | -15.2 |
| C[NH2+]N(C#C[O-])CF | 46.9 | 19.7 |
| CN.O=C=C=NCF | 49.5 | -10.8 |
| CN[N+](=C=C[O-])CF | 55.1 | -6.0 |

Start: C=C(O)C1PS1.O=CC(Cl)NO

| product | barrier (kcal/mol) | reaction energy (kcal/mol) |
|---|---|---|
| O=C(C[C@H](O)[C@@H](Cl)NO)[C@@H]1PS1 | 14.7 | -27.6 |
| O=C(COC[C@H](Cl)NO)[C@@H]1PS1 | 48.4 | -13.0 |
| ON/C(Cl)=C/OC[C@H](O)[C@H]1PS1 | 52.4 | -0.3 |